Lowest calculated barriers found (gas phase, electronic energies; products apart, ions in contact; closed-shell steps only)

{
 "reactant": "C=C(CF)/C(N)=C/C",
 "reactions_kcal_mol": [
  {
   "product": "CC1CC(CF)=C1N",
   "barrier": 40.0,
   "reaction_energy": 5.8,
   "error": 0.6,
   "type": "ring closure (ring of 4)"
  },
  {
   "product": "C[C@@H]1C(=N)[C@@]1(C)CF",
   "barrier": 67.2,
   "reaction_energy": 18.1,
   "error": 2.1
  },
  {
   "product": "C=C(CF)C(=N)CC",
   "barrier": 67.5,
   "reaction_energy": -3.1,
   "error": 0.6,
   "type": "[1,3] hydrogen shift"
  },
  {
   "product": "C=C/C(N)=C(\\C)CF",
   "barrier": 68.9,
   "reaction_energy": 0.8,
   "error": 0.6,
   "type": "[1,5] hydrogen shift"
  },
  {
   "product": "C=C1C[C@@]1(N)[C@@H](C)F",
   "barrier": 82.9,
   "reaction_energy": 19.4,
   "error": 2.1
  }
 ]
}

{
 "reactant": "CCC1(N)NCN1O",
 "reactions_kcal_mol": [
  {
   "product": "C=NO.CCC(=N)N",
   "barrier": 38.9,
   "reaction_energy": -6.3,
   "error": 0.6,
   "type": "retro-[2+2] cycloaddition"
  },
  {
   "product": "C=N.CC/C(N)=N/O",
   "barrier": 40.5,
   "reaction_energy": -3.6,
   "error": 0.6,
   "type": "retro-[2+2] cycloaddition"
  },
  {
   "product": "CCC1(N)N=CN1.O",
   "barrier": 58.8,
   "reaction_energy": -27.0,
   "error": 0.6,
   "type": "loss of water"
  }
 ]
}

{
 "reactant": "C[C@@H]1CN=C1[C@H](CN)N=O",
 "reactions_kcal_mol": [
  {
   "product": "C=N.CC1CN=C1/C=N\\O",
   "barrier": 30.6,
   "reaction_energy": 6.5,
   "error": 0.7
  },
  {
   "product": "C=N/C(=C/C)C(CN)N=O",
   "barrier": 37.1,
   "reaction_energy": -1.3,
   "error": 0.7,
   "type": "ring opening"
  },
  {
   "product": "CC1CN=C1/C=C\\N.N=O",
   "barrier": 37.2,
   "reaction_energy": 11.3,
   "error": 0.7
  },
  {
   "product": "C=N/C(=C\\C)C(CN)N=O",
   "barrier": 39.8,
   "reaction_energy": -0.7,
   "error": 0.7,
   "type": "ring opening"
  }
 ]
}

{
 "reactant": "N=C[C@@H](O)/C=N/[C@@H](O)F",
 "reactions_kcal_mol": [
  {
   "product": "F.N=CC(O)/C=N/C=O",
   "barrier": 40.1,
   "reaction_energy": 8.0,
   "error": 0.6,
   "type": "loss of hydrogen fluoride"
  },
  {
   "product": "N=C[C@H]1O[C@@H]1N[C@@H](O)F",
   "barrier": 46.3,
   "reaction_energy": 12.7,
   "error": 0.6
  },
  {
   "product": "N=CC(O)C=N.O=CF",
   "barrier": 46.5,
   "reaction_energy": 8.3,
   "error": 0.6
  },
  {
   "product": "N/C=C(O)\\C=N\\C(O)F",
   "barrier": 56.1,
   "reaction_energy": -5.2,
   "error": 0.6,
   "type": "[1,3] hydrogen shift"
  },
  {
   "product": "N=C/C(O)=C\\NC(O)F",
   "barrier": 59.7,
   "reaction_energy": -3.7,
   "error": 0.6,
   "type": "[1,3] hydrogen shift"
  },
  {
   "product": "N[C@H]1[C@@H](O)[C@@H]1/N=C(/O)F",
   "barrier": 70.5,
   "reaction_energy": 7.4,
   "error": 0.6
  }
 ]
}

{
 "reactant": "C/C=C/NC(C)Br",
 "reactions_kcal_mol": [
  {
   "product": "C/C=C/[NH+]=C/C.[Br-]",
   "barrier": 20.7,
   "reaction_energy": 5.2,
   "error": 0.6,
   "type": "dissociation"
  },
  {
   "product": "Br.C=CN/C=C/C",
   "barrier": 27.0,
   "reaction_energy": 23.3,
   "error": 0.5,
   "type": "loss of hydrogen bromide"
  },
  {
   "product": "CC/C=[NH+]\\[C-](C)Br",
   "barrier": 57.1,
   "reaction_energy": 39.6,
   "error": 0.5,
   "type": "[1,4] hydrogen shift"
  },
  {
   "product": "C=CBr.CCC=N",
   "barrier": 63.9,
   "reaction_energy": 26.1,
   "error": 0.5
  },
  {
   "product": "C/C=C/Br.CC=N",
   "barrier": 65.3,
   "reaction_energy": 23.4,
   "error": 0.5
  },
  {
   "product": "CC/C=N/C(C)Br",
   "barrier": 69.3,
   "reaction_energy": -1.8,
   "error": 0.5,
   "type": "[1,3] hydrogen shift"
  }
 ]
}

{
 "reactant": "C=CC/C=N/ON",
 "reactions_kcal_mol": [
  {
   "product": "C=CC/C=N/[NH2+][O-]",
   "barrier": 29.9,
   "reaction_energy": 2.3,
   "error": 2.1,
   "type": "[1,2] shift of a group"
  },
  {
   "product": "C#C.C=CNON",
   "barrier": 75.5,
   "reaction_energy": 51.8,
   "error": 0.5,
   "type": "loss of acetylene"
  }
 ]
}

{
 "reactant": "C/C(CCBr)=N\\O",
 "reactions_kcal_mol": [
  {
   "product": "Br.C=C/C(C)=N/O",
   "barrier": 58.8,
   "reaction_energy": 18.7,
   "error": 0.6,
   "type": "loss of hydrogen bromide"
  },
  {
   "product": "C/C(=C\\CBr)NO",
   "barrier": 67.1,
   "reaction_energy": 13.9,
   "error": 0.5,
   "type": "[1,3] hydrogen shift"
  },
  {
   "product": "C.[O-][N+]#CCCBr",
   "barrier": 79.3,
   "reaction_energy": 32.6,
   "error": 0.5,
   "type": "loss of methane"
  },
  {
   "product": "CC(CCBr)N=O",
   "barrier": 83.7,
   "reaction_energy": 18.4,
   "error": 0.5,
   "type": "[1,3] hydrogen shift"
  }
 ]
}

{
 "reactant": "CNOC(O)(O)SC",
 "reactions_kcal_mol": [
  {
   "product": "CSC(=O)O.C[NH2+][O-]",
   "barrier": 15.2,
   "reaction_energy": 17.0,
   "error": 0.6
  },
  {
   "product": "CNOC(=O)O.CS",
   "barrier": 34.4,
   "reaction_energy": -4.2,
   "error": 0.6,
   "type": "loss of methanethiol"
  },
  {
   "product": "CNOC(=O)SC.O",
   "barrier": 41.4,
   "reaction_energy": -5.0,
   "error": 0.6,
   "type": "loss of water"
  },
  {
   "product": "C=N.CSC(O)(O)O",
   "barrier": 58.5,
   "reaction_energy": -17.0,
   "error": 0.6
  }
 ]
}

{
 "reactant": "C=C(O)C#CC/N=C/F",
 "reactions_kcal_mol": [
  {
   "product": "CC(O)=C=C=C/N=C/F",
   "barrier": 62.8,
   "reaction_energy": 1.6,
   "error": 0.6,
   "type": "[1,5] hydrogen shift"
  },
  {
   "product": "C=C=CC(=C)O.N#CF",
   "barrier": 64.6,
   "reaction_energy": 20.4,
   "error": 0.6
  },
  {
   "product": "OC1=C=C2CN2C(F)C1",
   "barrier": 64.8,
   "reaction_energy": 33.3,
   "error": 2.1
  },
  {
   "product": "C=C1O/C1=C/C/N=C/F",
   "barrier": 72.5,
   "reaction_energy": 16.7,
   "error": 0.6
  }
 ]
}

{
 "reactant": "CCC/C(CCO)=C(\\C)OC",
 "reactions_kcal_mol": [
  {
   "product": "C=C=C(CCC)CCO.CO",
   "barrier": 77.6,
   "reaction_energy": 30.0,
   "error": 0.5,
   "type": "loss of methanol"
  }
 ]
}

{
 "reactant": "CC(C)(C)/[O+]=C\\Cc1ccncc1",
 "reactions_kcal_mol": [
  {
   "product": "CC(C)(C)CC1=CC=[N+]=CC1.[C-]#[O+]",
   "barrier": 62.1,
   "reaction_energy": 8.7,
   "error": 0.9,
   "type": "loss of carbon monoxide"
  }
 ]
}

{
 "reactant": "CC(N)(Cl)C(=N)CS",
 "reactions_kcal_mol": [
  {
   "product": "CC(=N)C(=N)CS.Cl",
   "barrier": 20.9,
   "reaction_energy": 12.0,
   "error": 0.6,
   "type": "loss of hydrogen chloride"
  },
  {
   "product": "CC(=N)C(=N)CCl.S",
   "barrier": 47.1,
   "reaction_energy": 15.0,
   "error": 0.6,
   "type": "loss of hydrogen sulfide"
  },
  {
   "product": "C[C@@](N)(Cl)[C@]1(N)CS1",
   "barrier": 56.1,
   "reaction_energy": 0.0,
   "error": 0.6
  },
  {
   "product": "C=C(Cl)C(=N)CS.N",
   "barrier": 70.7,
   "reaction_energy": 22.3,
   "error": 0.6,
   "type": "loss of ammonia"
  },
  {
   "product": "CC(N)(Cl)C#N.CS",
   "barrier": 99.2,
   "reaction_energy": 12.8,
   "error": 0.6,
   "type": "loss of methanethiol"
  }
 ]
}